[4+2] cycloaddition: 10 computed examples (electronic energies, gas phase; relative to separate molecules; machine-learned potential)

barrier in kcal/mol
C#CC=O.Nc1ccccc1>>N[C@@]12C=C[C@@H](C=C1)C=C2C=O  25.0 ± 0.8
C=CC(=C)OC.C=Cc1ccco1>>COC1=CCCC(c2ccco2)C1  25.4 ± 0.5
C=CC=C.COc1ccco1>>COC1=C[C@H]2CC=CC[C@H]2O1  27.6 ± 0.4
O=CC1CC1.c1ccoc1>>C1=C[C@H]2O[C@@H]1O[C@H]2C1CC1  28.6 ± 0.4
O=Cc1ccncc1.c1ccoc1>>O=CC1=C[C@H]2N=C[C@@H]1[C@H]1C=CO[C@H]12  31.8 ± 1.0
C=O.c1ccncc1>>C1=C[C@H]2CO[C@@H]1C=N2  33.6 ± 0.6
CC(C)C=O.Oc1ccccc1>>CC(C)[C@H]1O[C@@]2(O)C=C[C@@H]1C=C2  39.2 ± 0.5
C=C(C)c1ccco1.c1ccncc1>>CC1=C2OC=C[C@H]2[C@@H]2N=CC=C[C@@H]2C1  40.0 ± 1.0
COc1ccco1.Oc1ccccc1>>CO[C@]12C=C[C@H](O1)[C@@H]1C=CC=C[C@@]12O  43.3 ± 0.8
O=Cc1ccco1.c1ccncc1>>O=C[C@]12OC=C[C@H]1C1C=CN2C=C1  50.9 ± 1.0